Calculated reaction energies (electronic energies, gas phase; reactants and products apart; closed-shell steps only; machine-learned potential)

Reactions of CSC1=C(C)SNC1Br

| product | reaction energy (eV) |
|---|---|
| Br.CSc1cnsc1C | -0.26 ± 0.03 |
| CSC(C(=N)Br)C(C)=S | 0.27 ± 0.03 |
| CS/C(C(C)=S)=C(/N)Br | 0.00 ± 0.03 |
| CS/C=C(\C)S/N=C\Br | 0.65 ± 0.03 |

---

Reactions of S[C@]12C[C@H](C1)NO2

| product | reaction energy (eV) |
|---|---|
| C=C(S)C/C=[NH+]\[O-] | -0.38 ± 0.02 |
| [O-]NC1CC(=[SH+])C1 | 1.65 ± 0.09 |
| ONC1CC(=S)C1 | -0.17 ± 0.02 |
| N=CCC(=O)CS | -2.33 ± 0.02 |
| CC1CC(=S)ON1 | -1.28 ± 0.02 |

---

Reactions of O=C=C1C[C@@H]2O[C@@H]2O1

| product | reaction energy (eV) |
|---|---|
| O=C=C1CC(=O)CO1 | -0.82 ± 0.01 |
| O=C1O[C@@H]2O[C@]13C[C@@H]23 | 1.00 ± 0.01 |
| O=CC1CC(=O)C1=O | -1.27 ± 0.01 |
| O=C=C1CCC(=O)O1 | -1.64 ± 0.01 |

---

Reactions of O=C=C(S)NO.OCN(O)S

| product | reaction energy (eV) |
|---|---|
| O=C(OCN(O)S)C(S)NO | -1.56 ± 0.03 |